Computed reactions and their energies (gas phase, no zero-point energy; reactants and products apart; closed-shell steps only; machine-learned potential)

reaction, reaction energy (kcal/mol)
C=CCCS.c1cc[nH]c1>>C=CCCSC1C=CCN1  5.0 ± 0.7
C=CCCS.c1cc[nH]c1>>C[C@@H](CCS)[C@@H]1C=CN=C1  -6.9 ± 0.7
C=CCCS.c1cc[nH]c1>>SC/C=C/CC1CC=CN1  -0.6 ± 0.7
C=CCCS.c1cc[nH]c1>>C[C@@H](CCS)[C@H]1C=CN=C1  -7.3 ± 0.7
C=CCCS.c1cc[nH]c1>>SCCCCn1cccc1  -20.9 ± 0.7
C#C[C@@H](N)[C@@](C)(N)/C=C(/C)Br>>C=C=CN.CC(=N)/C=C(/C)Br  14.4 ± 0.8
C#C[C@@H](N)[C@@](C)(N)/C=C(/C)Br>>C=C(Br)[C@@H]1C(=C)[C@@H](N)[C@@]1(C)N  -12.9 ± 0.8
C#C[C@@H](N)[C@@](C)(N)/C=C(/C)Br>>C#CC=N.C/C(N)=C\C(C)Br  13.7 ± 0.8
C#C[C@@H](N)[C@@](C)(N)/C=C(/C)Br>>C#C[C@H]1N[C@H]([C@@H](C)Br)[C@]1(C)N  1.7 ± 0.8
C#N.SCCCl>>N=CSCCCl  -12.3 ± 0.4
C#CCCS.CS>>C=C(CCS)SC  -37.7 ± 0.5
C#CCCS.CS>>CS/C=C/CCS  -35.5 ± 0.5
CC1[SiH2]C1=C=C=O>>C/C=C1/[SiH2]C1=C=O  -23.7 ± 0.5
C=CC(=C)C.FC(F)CS>>C=CC(C)(C)SCC(F)F  -19.1 ± 0.7
C=CC(=C)C.FC(F)CS>>CC(C)=CCSCC(F)F  -20.9 ± 0.7
C=CC(=C)C.FC(F)CS>>CC(C)=CCC(F)(F)CS  -27.2 ± 0.7
C=CC(=C)C.FC(F)CS>>C=CC(C)CSCC(F)F  -16.4 ± 0.7
C=CC(=C)C.FC(F)CS>>C/C=C(/C)CC(F)(F)CS  -26.4 ± 0.7
BC(C)(C)CCl.C=C1CC2[BH2-][NH+]12>>CC(C)(BCC1CC2[BH2-][NH+]21)CCl  -36.1 ± 0.8
BC(C)(C)CCl.C=C1CC2[BH2-][NH+]12>>CC(C)([BH2-]CC1=[NH+]BCC1)CCl  -76.3 ± 0.8
BC(C)(C)CCl.C=C1CC2[BH2-][NH+]12>>B[N+]1=C(C[BH2-]C(C)(C)CCl)CC1  -38.7 ± 0.9
C=C(C)C(Cl)C(=C)CS>>C=C1CSC(C)(C)C1Cl  -19.1 ± 0.6
C=C(C)C(Cl)C(=C)CS>>CC1(Cl)C=C(CS)CC1  -21.0 ± 0.6
C=C(C)C(Cl)C(=C)CS>>C=C(C)[C@@H](Cl)[C@]1(C)CS1  -5.4 ± 0.6
C=C(C)C(Cl)C(=C)CS>>C=C1CSC[C@@H](C)[C@H]1Cl  -14.5 ± 0.6
C=C(C)C(Cl)C(=C)CS>>C=C1[C@@H](S)C(C)(C)[C@@H]1Cl  1.8 ± 0.6
C=C(C)C(Cl)C(=C)CS>>C[C@@H]1CC/C(=C\S)[C@@H]1Cl  -18.5 ± 0.6
C=C(C)C(Cl)C(=C)CS>>C[C@@H]1CC/C(=C/S)[C@@H]1Cl  -18.2 ± 0.6
C=C(C)C(Cl)C(=C)CS>>C=C1CC[C@@H](CS)[C@@H]1Cl  -14.9 ± 0.6
C=C(C)C(Cl)C(=C)CS>>C=C1CC[C@@H](CS)[C@H]1Cl  -15.6 ± 0.6
N#CCN=[N+]=[N-]>>N#CC=N.N#N  -51.2 ± 0.4
N#CCN=[N+]=[N-]>>C=C=NN=[N+]=[N-]  44.1 ± 0.4
N#CCN=[N+]=[N-]>>C=N/N=N\C#N  25.8 ± 0.4
N#CCN=[N+]=[N-]>>N#C/C=N/N=N  13.7 ± 0.4
N#CCN=[N+]=[N-]>>N#C/C=N\N=N  14.8 ± 0.7
N#CCN=[N+]=[N-]>>[N-]=[N+]=NC1=NC1  34.1 ± 0.4
C/C(=N\C#N)C1CC1>>C=C(N=C=N)C1CC1  13.7 ± 0.6
O=C(O)CCS.P>>OC(O)(P)CCS  7.4 ± 0.5
O=C(O)CCS.P>>OC(CCS)OP  0.5 ± 0.5
O=C(O)CCS.P>>O=C(O)CCSP.[H][H]  2.8 ± 0.5
O=C(O)CCS.P>>O=CCCS.OP  12.0 ± 0.5
Cl.SCCl>>ClCCl.S  4.5 ± 0.3